Calculated reactions, lowest barriers found (gas phase, no zero-point energy; reactants and products apart; closed-shell steps only; machine-learned potential)

COC12CC1=N2.NNCC1=CC1

| product | barrier (kcal/mol) | reaction energy (kcal/mol) | kind |
|---|---|---|---|
| COC12C=C1N2C1(CNN)CC1 | 18.6 ± 0.8 | -34.8 ± 0.8 | addition |

C[C@@H]1[C@H](C#CCl)[C@]1(Cl)Br

| product | barrier (kcal/mol) | reaction energy (kcal/mol) | kind |
|---|---|---|---|
| C=CC(Cl)(Br)C=C=CCl | 37.1 ± 0.6 | -10.4 ± 0.6 |  |

CC(=C=O)[C@@](C)(O)[C@@H](F)SS

| product | barrier (kcal/mol) | reaction energy (kcal/mol) | kind |
|---|---|---|---|
| C[C@H]1C(=O)O[C@@]1(C)[C@@H](F)SS | 61.1 ± 0.8 | -18.0 ± 0.8 |  |
| C[C@@H]1C(=O)O[C@@]1(C)[C@@H](F)SS | 63.0 ± 0.8 | -18.4 ± 0.8 |  |
| C=C(O)C(F)SS.CC#CO | 69.2 ± 0.8 | +54.0 ± 0.8 |  |
| C/C(O)=C(\F)SS.CC=C=O | 76.0 ± 0.8 | +21.0 ± 0.8 |  |
| CC(=C=O)[C@@](O)(SS)[C@@H](C)F | 81.4 ± 0.8 | -1.8 ± 0.8 |  |
| C.CC(=C=O)C(=O)C(F)SS | 86.3 ± 0.8 | +2.7 ± 0.8 | loss of methane |

O=CO.O=P(O)(O)OCCl

| product | barrier (kcal/mol) | reaction energy (kcal/mol) | kind |
|---|---|---|---|
| O=COP(O)(O)(O)OCCl | 3.7 ± 0.7 | +2.7 ± 0.7 | addition |
| O=P(O)(OCCl)OC(O)O | 32.1 ± 0.8 | +1.0 ± 0.7 | addition |

CCBC(=S)C/C=C/O

| product | barrier (kcal/mol) | reaction energy (kcal/mol) | kind |
|---|---|---|---|
| CC[BH-](C#[S+])C/C=C/O | 28.0 ± 0.7 | +14.4 ± 0.6 | [1,2] shift of a group |
| CC[BH-]1[S+]=C1CCC=O | 61.8 ± 0.6 | -9.2 ± 0.6 |  |

C=C(O)C(NC)ON

| product | barrier (kcal/mol) | reaction energy (kcal/mol) | kind |
|---|---|---|---|
| C/N=C/C(C)=O.NO | 65.6 ± 0.6 | +4.5 ± 0.6 |  |
| CN[C@@H]1ON[C@]1(C)O | 72.6 ± 0.6 | +0.4 ± 0.6 |  |
| CN1[C@@H](ON)[C@]1(C)O | 75.6 ± 0.6 | +13.7 ± 0.6 |  |

C#CO[C@@](C)(F)[C@@H](C)F

| product | barrier (kcal/mol) | reaction energy (kcal/mol) | kind |
|---|---|---|---|
| C=C(F)C(C)F.C=C=O | 39.1 ± 0.6 | -9.0 ± 0.6 | loss of ketene |
| C/C(F)=C(\C)F.C=C=O | 43.6 ± 0.6 | -8.6 ± 0.7 | loss of ketene |
| C#CO.C=C(F)C(C)F | 65.3 ± 0.7 | +24.6 ± 0.6 |  |
| C#CO/C(C)=C(\C)F.F | 67.5 ± 0.6 | +21.5 ± 0.6 | loss of hydrogen fluoride |
| C=C1C[C@@H](F)[C@](C)(F)O1 | 72.4 ± 2.1 | -45.9 ± 0.6 |  |

O=CCS/N=C/CBr

| product | barrier (kcal/mol) | reaction energy (kcal/mol) | kind |
|---|---|---|---|
| BrCC1NSC=CO1 | 46.4 ± 0.6 | -1.9 ± 0.6 |  |
| C=C=O.S=NCCBr | 61.1 ± 0.6 | +39.6 ± 2.1 | loss of ketene |
| O=CCSN/C=C/Br | 65.5 ± 0.6 | +6.5 ± 0.6 | [1,3] hydrogen shift |
| O/C=C\S/N=C/CBr | 66.0 ± 0.6 | +4.4 ± 0.6 | [1,3] hydrogen shift |